[1,3] hydrogen shift, calculated (gas phase, no zero-point energy; closed-shell steps only; ±0.03 eV)

barrier, reaction energy in eV
- O=C1CC(=O)C(=S)C1 → O=C1CC(O)=CC1=S: 2.78, -0.13
- NC(=O)[C@@H]1[C@H]2[C@@H](N)[C@@H]12 → N=C(O)[C@@H]1[C@H]2[C@@H](N)[C@@H]12: 1.90, +0.44
- C=C(N)[C@@](F)(NC)[C@@H]1O[C@H]1C → CN[C@](F)(C(C)=N)[C@@H]1O[C@H]1C: 3.19, -0.10
- C[C@@H]1SN[C@@H](C=O)C1=O → CC1SN/C(=C/O)C1=O: 2.86, -0.08
- C/N=C(C)/C=C(\Cl)CS → CNC(C)=C=C(Cl)CS: 2.43, +0.60
- CC(=O)N[C@@H]1[C@@H]2[C@H]1[C@H]2C(F)(F)F → C/C(O)=N\[C@@H]1[C@@H]2[C@H]1[C@H]2C(F)(F)F: 1.90, +0.42
- CN=C=C=C(NC)NN → CN=C=C=C([N-]N)[NH2+]C: 2.07, +1.16
- C[C@@H]1N[C@H](S)C(C)(C)O1 → C[C@@H]1[NH2+][C@H]([S-])C(C)(C)O1: 1.32, +0.90
- C/C=C(/C(=N)O)C(C)(N)S → C/C=C(/C(=N)O)C(C)([NH3+])[S-]: 1.40, +0.70
- CC1CNC(N)=C1C#N → CC1C[NH2+]C(=N)[C-]1C#N: 2.52, +1.44